Computed reactions and their energies (electronic energies, gas phase; products apart; closed-shell steps only; ±0.5 kcal/mol)

Start: C/C(O)=C1\CCN1

| product | reaction energy (kcal/mol) |
|---|---|
| CC(=O)C1=NCC1.[H][H] | 18.8 |
| CC(O)C1=[NH+][CH-]C1 | 40.2 |
| C=C=C1CCN1.O | 30.4 |
| CC1=C(O)NCC1 | -22.6 |

Start: NC(N)OC#CO

| product | reaction energy (kcal/mol) |
|---|---|
| N=CN.O=C=CO | -16.5 |

Start: CCC/C=C(/C)CO

| product | reaction energy (kcal/mol) |
|---|---|
| C=C(C)/C=C/CC.O | 5.7 |
| C=C/C(C)=C/O.CC | 14.6 |
| C/C=C/CCC.C=O | 19.1 |

Start: CC1=C(O)C[Si](C)(O)O1

| product | reaction energy (kcal/mol) |
|---|---|
| C=C(O)C(C)O[Si](C)=O | 31.3 |
| C/C(O)=C(/C)O[Si](C)=O | 32.1 |
| C.CC1=C(O)C[Si](=O)O1 | 41.6 |
| C=C=C(O)C[Si](C)(O)O | 19.9 |
| CC(=C=O)O[Si](C)(C)O | 17.9 |

Start: C#C/C(C)=C(\[O-])SC

| product | reaction energy (kcal/mol) |
|---|---|
| C#CC(C)(C)C(=O)[S-] | -18.2 |
| C#C/C(C)=[C-]\OSC | 68.0 |